Calculated reaction energies (gas phase, no zero-point energy; relative to separate molecules; closed-shell steps only; machine-learned potential)

{"reactant": "C/C=C(\\O)N=O.CC(Cl)=C=CO", "reactions_kj_mol": [{"product": "C[C@H](C(=O)N=O)[C@](C)(Cl)/C=C\\O", "reaction_energy": -136, "error": 9, "type": "addition"}, {"product": "C/C=C(/N=O)O/C(=C/O)C(C)Cl", "reaction_energy": -74, "error": 4, "type": "addition"}]}

---

{"reactant": "CC(C)(C)C1(CN)CC1", "reactions_kj_mol": [{"product": "C=CC(CN)C(C)(C)C", "reaction_energy": -25, "error": 3}, {"product": "C=C(CCN)C(C)(C)C", "reaction_energy": -28, "error": 3}]}